Calculated reactions and barriers (gas phase, electronic energies; products apart; ±0.6 kcal/mol)

N/C=C/[C:4]#C[O:3][CH:2](Cl)[CH3:1] → Cl[CH:2]=[CH2:1].N/C=C/[CH:4]=C=[O:3] (fragmentation): broken C1–H5, C2–O3; formed C4–H5; ΔE -7.5 kcal/mol; barrier 35.8 kcal/mol

N/C=C/C#CO[CH:2]([CH3:1])[Cl:3] → N/C=C/C#CO[CH:2]=[CH2:1].[ClH:3] (loss of hydrogen chloride): broken C1–H4, C2–Cl3; formed Cl3–H4; ΔE 22.1 kcal/mol; barrier 52.8 kcal/mol

CC(Cl)OC#C/[CH:1]=C/[NH2:2] → CC(Cl)OC#C[CH2:1]C=[NH:2] ([1,3] hydrogen shift): broken N2–H3; formed C1–H3; ΔE 1.9 kcal/mol; barrier 65.7 kcal/mol

CC(Cl)OC#C/[CH:1]=C/[NH2:2] → CC(Cl)OC#C/[C-:1]=C/[NH3+:2] ([1,3] hydrogen shift): broken C1–H3; formed N2–H3; ΔE 63.3 kcal/mol; barrier 70.8 kcal/mol

C[CH:1](Cl)O[C:2]#C/C=[CH:3]/N → C[C:1]1(Cl)O[C:2]1=C=C[CH2:3]N (rearrangement): broken C1–H4; formed C1–C2, C3–H4; ΔE 12.3 kcal/mol; barrier 82.6 kcal/mol

N/[CH:3]=C/C#[C:2]OC(Cl)[CH3:1] → N[C@@H:3]1C=C=[CH:2]O[C@@H](Cl)[CH2:1]1 (rearrangement): broken C1–H4; formed C1–C3, C2–H4; ΔE -2.2 kcal/mol; barrier 118.1 kcal/mol